Computed reactions, easiest found (gas phase, electronic energies; products apart; machine-learned potential, ±0.03 eV)

reaction, reaction energy, barrier (eV)
C=NCNC(=O)OCC>>C=NCOC(=N)OCC  1.03  2.04
C=NCNC(=O)OCC>>C=C.C=NCNC(=O)O  0.82  2.35
C=NCNC(=O)OCC>>C=NCN=C=O.CCO  1.17  2.54
C=NCNC(=O)OCC>>C=NC=N.CCOC=O  1.26  4.23